Easiest reactions found, calculated (electronic energies, gas phase; reactants and products apart; ±2 kJ/mol)

{"reactant": "C#N.C[Si](C)(C)Cl", "reactions_kj_mol": [{"product": "C[Si](C)(C)/N=C\\Cl", "barrier": 193, "reaction_energy": 35}, {"product": "C.C[Si](C)(Cl)C#N", "barrier": 251, "reaction_energy": -44}, {"product": "C[Si](C)(Cl)CC=N", "barrier": 382, "reaction_energy": -34, "type": "addition"}]}